Calculated relative energies of isomers, kcal/mol (gas phase, electronic energies; best shapes found)

C=C(F)C#CC/C=C/CC < CCC1C=C(F)C#CCC1 < C=C1C2=C(F)C[C@@H](CC)[C@H]12 < CC[C@@H]1CC(F)=C=C2C[C@H]21
0.0, 4.6 ± 0.7, 20.7 ± 0.7, 28.6 ± 0.7

CC(=O)[n+]1ccccc1Br < CC(=[OH+])c1cccc(Br)n1 < CC1=[O+][C@@H]2C=C[C@H]1N=C2Br < CC1=[N+]2C=CC(C=C2Br)O1
0.0, 2.6 ± 0.7, 42.1 ± 0.7, 60.7 ± 0.8

C=C(C=O)/C(=C/C=O)CO < CC1(C=O)OC/C1=C\C=O < CC1(C=O)OC=C1/C=C\O
0.0, 10.9 ± 0.4, 19.9 ± 0.4

CC[C@@H]1CC[C@H](CC)O1 < CCC(CC)C(C)C=O < C/C=C/OC(CC)CC < CCC(CC)OC1CC1
0.0, 3.9 ± 0.4, 17.2 ± 0.4, 28.3 ± 0.4

CC1=NC[C@@H](C)[C@]1(C)S < C[C@@H]1CN[C@@]2(C)S[C@@]12C < CCC/N=C(/C)C(C)=S
0.0, 0.9 ± 0.6, 19.8 ± 0.6

CCC(C)(C=O)C=O < CC1=C(O)COC1C < C/C=C(/C)C(O)C=O < C=C1[C@H](C)OC[C@@H]1O < CC[C@@]1(C)O[C@H]1C=O < C=C1[C@@H](C)[C@H](O)[C@H]1O
0.0, 3.9 ± 0.3, 6.7 ± 0.3, 9.8 ± 0.3, 16.3 ± 0.3, 21.5 ± 0.3

CC[N+](C)(C)CON=O < CC[N+](C)(C)C[N+](=O)[O-] < CC[N+](C)(C)/C=[N+](\[O-])O
0.0, 12.6 ± 0.6, 20.5 ± 0.6

CC[Si](C)(N)F < CCC[SiH](N)F < CC[SiH](F)CN < CC[Si-](F)C[NH3+]
0.0, 11.9 ± 0.4, 41.0 ± 0.4, 93.3 ± 0.4

C[C@@H]1CC(=N)[C@](O)(C=O)S1 < CC(=S)C/C(N)=C(/O)C=O < CC(CC#N)S/C(O)=C/O < CC(S)CC(=N)C(=O)C=O < C=CCC(=N)C(O)(S)C=O < C[C@@H]1CC2=N[C@@H](O)[C@]2(O)S1
0.0, 5.4 ± 0.7, 7.3 ± 0.7, 17.3 ± 0.7, 20.9 ± 0.7, 24.2 ± 0.7

CCCCBC(C)=O < B[C@@H]1C[C@@H](C)[C@H](C)O1 < BC(=C)OC(C)CC < BC[C@@H]1O[C@@]1(C)CC
0.0, 8.3 ± 0.6, 18.2 ± 0.6, 23.7 ± 0.6